Calculated reactions, lowest barriers found (gas phase, electronic energies; machine-learned potential)

CC1=COC(=S)CPS1

| product | barrier (kcal/mol) | reaction energy (kcal/mol) | kind |
|---|---|---|---|
| CC1=COC2(S)CP2S1 | 47.0 ± 2.1 | 7.0 ± 0.6 |  |
| CC(C=O)SPC=C=S | 52.9 ± 0.6 | 8.0 ± 0.6 |  |
| CC(=S)C1OC(=S)CP1 | 53.5 ± 0.8 | 3.1 ± 0.6 | [1,3] shift of a group |
| C/C(=C/O)SPC=C=S | 56.5 ± 0.7 | 9.2 ± 0.6 |  |
| C/C(=C/O)SP1CC1=S | 61.2 ± 0.8 | 18.4 ± 0.6 |  |
| C[C@@]1(S)[C@@H]2OC(=S)CP21 | 66.8 ± 2.1 | 5.0 ± 0.6 |  |
| CC12COC(=S)CP1S2 | 75.1 ± 0.6 | -14.5 ± 0.6 |  |